Computed reactions, easiest found (gas phase, no zero-point energy; products apart; closed-shell steps only; from a machine-learned potential)

Reactions of NC(=O)[C@@]1(CO)C[C@@]1(O)Cl
→ N/C(O)=C(/CO)CC(=O)Cl: reaction energy -5.7 ± 0.7 kcal/mol, barrier 50.2 ± 0.7 kcal/mol
→ N=C(O)[C@@]1(CO)C[C@@]1(O)Cl: reaction energy 16.6 ± 0.7 kcal/mol, barrier 51.8 ± 0.7 kcal/mol
→ N.O=C1OC[C@@]12C[C@@]2(O)Cl: reaction energy 29.1 ± 0.7 kcal/mol, barrier 58.8 ± 0.7 kcal/mol


Reactions of C=C(C)C(=C=C(C)F)OC
→ COC1=C(C)C/C1=C(\C)F: reaction energy -5.3 ± 0.7 kcal/mol, barrier 35.7 ± 0.7 kcal/mol
→ C=C(F)C1=C(OC)C1(C)C: reaction energy 18.6 ± 0.7 kcal/mol, barrier 57.0 ± 0.8 kcal/mol
→ C=C1CC(C)(F)C=C1OC: reaction energy -34.3 ± 0.7 kcal/mol, barrier 101.2 ± 0.7 kcal/mol


Reactions of CC(=O)C[C@@H]1CC[C@@H]1F
→ C=C(C)O.FC1C=CC1: reaction energy 40.3 ± 0.6 kcal/mol, barrier 65.8 ± 0.6 kcal/mol
→ C/C(O)=C/[C@@H]1CC[C@@H]1F: reaction energy 10.9 ± 0.6 kcal/mol, barrier 71.3 ± 0.6 kcal/mol
→ C=C(F)C(C)CC(C)=O: reaction energy -5.1 ± 0.6 kcal/mol, barrier 87.9 ± 2.1 kcal/mol
→ CCC(F)/C=C\C(C)=O: reaction energy -3.9 ± 0.6 kcal/mol, barrier 97.5 ± 0.6 kcal/mol


Reactions of CC(=O)[SiH](C)[SiH3]
→ C/[SiH]=C(/C)O[SiH3]: reaction energy 9.2 ± 0.4 kcal/mol, barrier 39.4 ± 0.5 kcal/mol
→ C[C@@H]1O[Si@@]1(C)[SiH3]: reaction energy -3.7 ± 0.4 kcal/mol, barrier 52.5 ± 0.4 kcal/mol
→ C/C(O)=[Si](\C)[SiH3]: reaction energy 25.4 ± 0.4 kcal/mol, barrier 57.9 ± 0.4 kcal/mol
→ C[C@@H]1O[SiH2][Si@@H]1C: reaction energy -16.2 ± 0.4 kcal/mol, barrier 61.0 ± 0.4 kcal/mol
→ C=C(O)[SiH](C)[SiH3]: reaction energy 6.8 ± 0.4 kcal/mol, barrier 65.9 ± 0.4 kcal/mol